Isomers, calculated energies in kcal/mol (gas phase, electronic energies; best shapes found)

isomer,energy
C/C(O)=C/C(=S)S(C)(=O)=O,0.0
CC(=O)CC(=S)S(C)(=O)=O,5.5 ± 0.7
CS(=O)(O)=C1CC(=O)CS1,35.2 ± 0.7
C=S1(=O)OC(C)(O)CC1=S,48.3 ± 0.7
C=S(=O)(O)C(=S)CC(C)=O,50.7 ± 0.7

isomer,energy
N#CC(=S)Cc1ccc(Cl)cc1,0.0
N=C=C1Cc2ccc(Cl)cc2S1,6.3 ± 0.9
N=C1S/C1=C/c1ccc(Cl)cc1,19.4 ± 0.8

isomer,energy
C=C(OC)C(F)=S,0.0
COC1=C(F)SC1,12.6 ± 0.5
COC1[CH-][S+]=C1F,56.9 ± 0.5

isomer,energy
NCS(=O)[O-],0.0
N/C=S(\[O-])O,40.2 ± 0.3
N/C=S(/[O-])O,45.0 ± 0.3

isomer,energy
CC(=O)N/C=C1/CCCS1,0.0
CC(=O)N1CCCC(=S)C1,7.4 ± 0.7
C=CCC(=S)CNC(C)=O,21.4 ± 0.7
CC(=O)NCC(=S)C1CC1,23.0 ± 0.7
CC1=NCC(=S)CC(C)O1,26.9 ± 0.7
C=CCC(=S)C/N=C(\C)O,35.8 ± 0.7
C=CCC(=S)CNC(=C)O,45.8 ± 0.7
C=C/C=C(/[S-])C/[NH+]=C(/C)O,50.3 ± 0.7

isomer,energy
CC(=O)C1(C(=O)Cl)CCOC1,0.0
CC(=O)C1=C(Cl)OCOCC1,19.0 ± 0.8
COC/C=C(/C(C)=O)C(=O)Cl,19.5 ± 0.8
C=C(O)C1=C(Cl)OCOCC1,31.3 ± 0.8

isomer,energy
CN1[C]C(Br)C(C)(C)C(=O)C1,0.0
CC(C)C(=O)CN(C)C#CBr,18.7 ± 0.8
C=C(OC(Br)=C=NC)C(C)C,18.7 ± 0.8
CC(C)/C(O)=C\N(C)C#CBr,29.4 ± 0.8

isomer,energy
CC1(C)CC(=S)C[Si](C)(C)O1,0.0
CC(=O)/C=C(\S)C[Si](C)(C)C,29.7 ± 0.8
CC(=O)CC(=S)C[Si](C)(C)C,30.9 ± 0.8
CC(=O)C/C(S)=C/[Si](C)(C)C,36.3 ± 0.8
C=C(O)CC(=S)C[Si](C)(C)C,41.8 ± 0.8
CC1(O)C=C(C[Si](C)(C)C)S1,45.1 ± 0.8
CC1C/C(=C\[Si](C)(C)C)SO1,48.8 ± 0.8
C=C1CC(S)(C[Si](C)(C)C)O1,56.0 ± 0.8
CC1O[S+]2[C-](C[Si](C)(C)C)C12,98.9 ± 0.8

isomer,energy
C1=N[C@@H]2CS[C@H]1SC2,0.0
SCC1CSC=C=N1,43.1 ± 0.6
[S-]CC1CSCC#[N+]1,65.8 ± 2.1

isomer,energy
N#CC(=S)Cc1ccc(C#N)cc1,0.0
N#CC1=C[C@H]2SC(C#N)=C[C@H]2C=C1,15.2 ± 0.9
N#CC(=S)C=C1C=CC(C#N)C=C1,26.6 ± 0.9